Calculated barriers (electronic energies, gas phase; relative to separate molecules; ±2 kJ/mol)

From N[C@]12CN[C@H]1S2.OC1(F)CPC1

| product | barrier (kJ/mol) |
|---|---|
| F.N[C@]12CN[C@H]1S2.O=C1CPC1 | 57 |

From N=C(O)C1=CC1O

| product | barrier (kJ/mol) |
|---|---|
| N=C(O)/C=C/C=O | 137 |
| C=C(C=O)C(=N)O | 146 |
| NC(=O)C1=CC1O | 151 |
| N/C(O)=C1C=C/1O | 356 |